Computed activation energies (gas phase, no zero-point energy; relative to separate molecules)

From C=CC(C)(Br)CCl

| product | barrier (kcal/mol) | kind |
|---|---|---|
| Br.C=CC(=C)CCl | 47.2 ± 0.5 | loss of hydrogen bromide |
| C[C@]1(Br)C[C@H]1CCl | 74.2 ± 0.5 |  |
| C=CC(Cl)(Br)CC | 79.2 ± 0.5 |  |
| C[C@H]1C[C@]1(Br)CCl | 83.0 ± 2.1 |  |

From CC1=NC(=O)C(=O)C(S)C1

| product | barrier (kcal/mol) | kind |
|---|---|---|
| CC1=NC(=O)[C@]2(O)S[C@@H]2C1 | 37.2 ± 0.7 |  |
| CC1=N[C@]2(O)S[C@H](C1)C2=O | 40.4 ± 0.8 |  |
| CC1=[NH+]C(=O)C(=O)C([S-])C1 | 44.9 ± 0.8 | [1,5] hydrogen shift |
| C/C(CC=S)=N/C(O)=C=O | 48.3 ± 0.7 |  |
| CC(=N)CC1SC(=O)C1=O | 58.3 ± 0.7 |  |
| CC1=CC(S)C(=O)C(O)=N1 | 77.7 ± 0.7 | [1,5] hydrogen shift |

From C#CCC/[O+]=C(\O)CSC

| product | barrier (kcal/mol) | kind |
|---|---|---|
| C#CCCOC(=O)C[SH+]C | 6.5 ± 0.7 | [1,4] hydrogen shift |
| C=C=CC(O)(CSC)[O+]=C | 32.2 ± 0.7 | [3,3] sigmatropic shift |
| C#CC=C.CSCC(O)=[OH+] | 43.2 ± 0.7 |  |
| CSCC1=[O+]CC=C=C1.O | 59.6 ± 0.7 | loss of water |

From N/C=C(/O)C1(O)CO1

| product | barrier (kcal/mol) | kind |
|---|---|---|
| N=C/C(O)=C(/O)CO | 16.3 ± 0.6 |  |
| N/C=C(/O)C(=O)CO | 25.8 ± 0.6 |  |
| N=C/C(O)=C(\O)CO | 41.0 ± 0.6 |  |
| CO/C(O)=C(/O)C=N | 49.0 ± 0.6 |  |
| N=C/C(O)=C1\CO1.O | 50.8 ± 0.6 | loss of water |
| NCC(=O)C1(O)CO1 | 62.7 ± 0.6 | [1,3] hydrogen shift |

From F/C=C1/OC1=S.NCCC(=O)O

| product | barrier (kcal/mol) | kind |
|---|---|---|
| NCCC(=O)O[C@H](F)[C@@H]1OC1=S | 29.2 ± 0.8 | addition |
| NCCC(=O)OC1(CF)OC1=S | 38.0 ± 0.8 | addition |
| NC/C=C(/O)OSC1O/C1=C/F | 48.6 ± 2.2 | addition |

From OC1(C(Br)=C=S)CC1

| product | barrier (kcal/mol) | kind |
|---|---|---|
| OC1=C(Br)C(=S)CC1 | 31.1 ± 0.6 | [1,3] shift of a group |
| OC(=S)C(Br)=C1CC1 | 53.4 ± 0.6 | [1,3] shift of a group |
| SC1=C(Br)C2(CC2)O1 | 63.2 ± 0.6 |  |
| CCC(=O)C(Br)=C=S | 70.7 ± 0.6 |  |
| O=C1CC1.S=C=CBr | 72.6 ± 0.6 |  |
| S=C1OC2(CC2)C1Br | 75.1 ± 0.6 |  |
| OC1=CC1.SC#CBr | 75.9 ± 0.6 |  |